Computed reactions, easiest found (electronic energies, gas phase; reactants and products apart; closed-shell steps only; machine-learned potential)

{"reactant": "CS(=O)(=O)C/N=C/CF", "reactions_kj_mol": [{"product": "CS(=O)(O)=C/N=C/CF", "barrier": 263, "reaction_energy": 168, "error": 3, "type": "[1,3] hydrogen shift"}, {"product": "C=S(=O)(O)C/N=C/CF", "barrier": 269, "reaction_energy": 194, "error": 3, "type": "[1,3] hydrogen shift"}, {"product": "CS(=O)(=O)CN/C=C/F", "barrier": 281, "reaction_energy": 29, "error": 3, "type": "[1,3] hydrogen shift"}, {"product": "CS(=O)([O-])=C/[NH+]=C/CF", "barrier": 302, "reaction_energy": 104, "error": 3, "type": "[1,2] hydrogen shift"}, {"product": "C=C=NCS(C)(=O)=O.F", "barrier": 346, "reaction_energy": 72, "error": 3, "type": "loss of hydrogen fluoride"}, {"product": "C=S(C)(=O)O.N#CCF", "barrier": 357, "reaction_energy": 204, "error": 3}]}

---

{"reactant": "FC(F)(F)C/N=C/[SiH3]", "reactions_kj_mol": [{"product": "FC(F)(F)CNC=[SiH2]", "barrier": 229, "reaction_energy": 75, "error": 3, "type": "[1,3] hydrogen shift"}, {"product": "FC(F)(F)CN1C[SiH2]1", "barrier": 261, "reaction_energy": 11, "error": 2}, {"product": "F.FC(F)=C/N=C/[SiH3]", "barrier": 310, "reaction_energy": 121, "error": 2, "type": "loss of hydrogen fluoride"}, {"product": "FC([SiH3])N1CC1(F)F", "barrier": 368, "reaction_energy": 129, "error": 2}]}

---

{"reactant": "C=NCCCO", "reactions_kj_mol": [{"product": "C1CNCOC1", "barrier": 229, "reaction_energy": -41, "error": 2}, {"product": "C=CO.C=NC", "barrier": 238, "reaction_energy": 97, "error": 2}, {"product": "C=CCO.C=N", "barrier": 296, "reaction_energy": 102, "error": 2}, {"product": "C=CCN=C.O", "barrier": 309, "reaction_energy": 64, "error": 2, "type": "loss of water"}, {"product": "C=NCCC=O.[H][H]", "barrier": 393, "reaction_energy": 109, "error": 2, "type": "loss of hydrogen"}, {"product": "C=NCC.C=O", "barrier": 402, "reaction_energy": 87, "error": 2, "type": "loss of formaldehyde"}]}

---

{"reactant": "C=NCBr.O", "reactions_kj_mol": [{"product": "OCNCBr", "barrier": 205, "reaction_energy": -57, "error": 1, "type": "addition"}, {"product": "CN(O)CBr", "barrier": 358, "reaction_energy": 85, "error": 2, "type": "addition"}]}

---

{"reactant": "C=NCC(N)=O.[SiH4]", "reactions_kj_mol": [{"product": "C=NCC(N)O[SiH3]", "barrier": 144, "reaction_energy": -100, "error": 2, "type": "addition"}, {"product": "CN1CC1(N)O[SiH3]", "barrier": 166, "reaction_energy": -59, "error": 2}, {"product": "C=NCC(=O)N[SiH3].[H][H]", "barrier": 188, "reaction_energy": -35, "error": 2}, {"product": "CN([SiH3])CC(N)=O", "barrier": 189, "reaction_energy": -153, "error": 2, "type": "addition"}, {"product": "NC1CN([SiH3])CO1", "barrier": 193, "reaction_energy": -83, "error": 2}]}

---

{"reactant": "C=CO.C=NC", "reactions_kj_mol": [{"product": "CNCCC=O", "barrier": 56, "reaction_energy": -119, "error": 2, "type": "addition"}, {"product": "C=COCNC", "barrier": 135, "reaction_energy": -64, "error": 2, "type": "addition"}, {"product": "C=NCCCO", "barrier": 140, "reaction_energy": -97, "error": 2, "type": "addition"}, {"product": "CN(C)CC=O", "barrier": 148, "reaction_energy": -90, "error": 2, "type": "addition"}, {"product": "C=NCC(C)O", "barrier": 153, "reaction_energy": -110, "error": 2, "type": "addition"}]}

---

{"reactant": "C=NCC(N)=O.CP(C)C", "reactions_kj_mol": [{"product": "C=NCC(N)(O)CP(C)C", "barrier": 314, "reaction_energy": 14, "error": 3, "type": "addition"}, {"product": "C.C=NCC(=O)NP(C)C", "barrier": 364, "reaction_energy": -32, "error": 3}]}

---

{"reactant": "C/N=C/S(C)=O.C=C/C=C/OC", "reactions_kj_mol": [{"product": "C=CC1C(OC)O[S+](C)[CH-]N1C", "barrier": 213, "reaction_energy": 55, "error": 4, "type": "[4+2] cycloaddition"}]}